Loss of methanol, calculated reaction energy (gas phase, no zero-point energy; products apart; closed-shell steps only; ±0.6 kcal/mol)

reaction energy in kcal/mol
CO[C@H]1N[C@]1(C)Cl | CC1(Cl)C=N1.CO | 26.9
COC(N)NC#N | CO.N#CNC=N | 15.2
CC#CC(Cl)(OC)OC | C=C=C=C(Cl)OC.CO | 30.6
C/C=C(\OC)C(C)F | CC=C=C(C)F.CO | 31.6
C#CCCC(F)NOC | C#CCCC(=N)F.CO | -25.1
C=CC/C(COC)=N/O | C=CCC(=C)N=O.CO | 28.6